Loss of formic acid, calculated barrier and reaction energy (gas phase, no zero-point energy; products apart; closed-shell steps only; ±0.03 eV)

(barrier, reaction energy; eV)
C=CC(F)(CC)SC(O)O | C=CC(F)(S)CC.O=CO | 1.49 | -0.13
CCC1(C(O)O)C(C)=C1P | CCC1=C(C)C1P.O=CO | 1.79 | 0.26
C=C(OC(O)N=O)SC | C=C(N=O)SC.O=CO | 2.15 | -0.21
OC(O)NN=C=S | N=NC=S.O=CO | 2.29 | 0.82
C=C=COC(O)ON | C#CCON.O=CO | 2.42 | 0.17